Easiest reactions found, calculated (gas phase, electronic energies; reactants and products apart; ±3 kJ/mol)

Reactant: C#CCC1=CC(=O)NC1=O.C1=CCC=C1
Product: C#CC[C@]12C(=O)NC(=O)[C@H]1[C@@H]1C=C[C@H]2C1
Reaction energy: -133 kJ/mol
Barrier: 57 kJ/mol

---

Reactant: N=C=C(O)F.S/C=N\C1=CS1
Product: N=C(C(=O)F)C1(/N=C\S)CS1
Reaction energy: -391 kJ/mol
Barrier: 13 kJ/mol

Reactant: N=C=C(O)F.S/C=N\C1=CS1
Product: N#C[C@](O)(F)[C@H]1S[C@@H]1/N=C\S
Reaction energy: -382 kJ/mol
Barrier: 14 kJ/mol

Reactant: N=C=C(O)F.S/C=N\C1=CS1
Product: N#C[C@](O)(F)[C@@]1(/N=C\S)CS1
Reaction energy: -360 kJ/mol
Barrier: 32 kJ/mol

Reactant: N=C=C(O)F.S/C=N\C1=CS1
Product: N#C[C@](O)(F)[C@@H](S)NC1=CS1
Reaction energy: -219 kJ/mol
Barrier: 33 kJ/mol

---

Reactant: C#N.CC(=O)NCN=C=N
Product: CC(=O)N/C=N/C(=N)C=N
Reaction energy: -64 kJ/mol
Barrier: 174 kJ/mol

Reactant: C#N.CC(=O)NCN=C=N
Product: CC(=O)N/C=N\C(=N)C=N
Reaction energy: -33 kJ/mol
Barrier: 190 kJ/mol

Reactant: C#N.CC(=O)NCN=C=N
Product: C/C(=N/CN=C=N)OC=N
Reaction energy: 42 kJ/mol
Barrier: 224 kJ/mol

---

Reactant: C/C=C(\C)OON1OCO1
Product: CC(=O)C(C)[N+]1([O-])OCO1
Reaction energy: -313 kJ/mol
Barrier: 9 kJ/mol

Reactant: C/C=C(\C)OON1OCO1
Product: C/C=C(\C)OON=O.C=O
Reaction energy: -164 kJ/mol
Barrier: 79 kJ/mol